Calculated reactions, lowest barriers found (gas phase, no zero-point energy; reactants and products apart; closed-shell steps only; from a machine-learned potential)

From C=C1CC[C@H]2O[C@@H]1N2C#N
  C1=NCC2=COC(CC2)N=1   activation energy 29.3 ± 0.7 kcal/mol; ΔE 11.4 ± 0.7 kcal/mol  ([3,3] sigmatropic shift)
  C=C(C=O)CC/C=N\C#N   activation energy 30.1 ± 0.7 kcal/mol; ΔE -12.8 ± 0.7 kcal/mol
  C=C(C=O)CC/C=N/C#N   activation energy 31.5 ± 0.7 kcal/mol; ΔE -13.3 ± 0.7 kcal/mol
  C=C(/C=N\C#N)CCC=O   activation energy 38.3 ± 0.7 kcal/mol; ΔE -11.8 ± 0.7 kcal/mol

From O[C@H]1C[C@H](S)CN1C=S
  O=CCC(S)C/N=C\S   activation energy 51.8 ± 0.6 kcal/mol; ΔE 21.6 ± 0.6 kcal/mol
  O=CCC(S)CNC=S   activation energy 57.3 ± 0.6 kcal/mol; ΔE 9.9 ± 0.6 kcal/mol
  O.S=CN1C=CC(S)C1   activation energy 68.5 ± 0.6 kcal/mol; ΔE 17.5 ± 0.6 kcal/mol  (loss of water)
  OC1C=CCN1C=S.S   activation energy 73.4 ± 0.6 kcal/mol; ΔE 20.8 ± 0.6 kcal/mol  (loss of hydrogen sulfide)
  C=S.OC1=NCC(S)C1   activation energy 75.9 ± 0.6 kcal/mol; ΔE 28.9 ± 0.6 kcal/mol

From C/C(O)=C(\F)C(C)C
  CC(=O)C(F)C(C)C   activation energy 59.7 ± 0.6 kcal/mol; ΔE -13.3 ± 0.6 kcal/mol  ([1,3] hydrogen shift)
  C.C/C=C(\F)C(C)=O   activation energy 64.4 ± 0.6 kcal/mol; ΔE 5.4 ± 0.6 kcal/mol  (loss of methane)
  C.C/C=C(/F)C(C)=O   activation energy 68.3 ± 0.6 kcal/mol; ΔE 7.7 ± 0.6 kcal/mol  (loss of methane)
  CC1(C)[C@H](F)[C@]1(C)O   activation energy 81.9 ± 0.6 kcal/mol; ΔE 11.9 ± 0.6 kcal/mol
  C=C=C(F)C(C)C.O   activation energy 84.6 ± 0.6 kcal/mol; ΔE 29.7 ± 0.6 kcal/mol  (loss of water)
  C.CC(C)C(F)=C=O   activation energy 93.1 ± 0.6 kcal/mol; ΔE 26.8 ± 0.6 kcal/mol  (loss of methane)
  C/C(F)=C(\O)C(C)C   activation energy 98.0 ± 0.6 kcal/mol; ΔE 0.2 ± 0.6 kcal/mol

From C/N=C\CO.C=C(CF)SN
  CN1C(CO)C[C-](CF)[S+]1N   activation energy 26.7 ± 0.8 kcal/mol; ΔE 5.2 ± 0.8 kcal/mol  ([3+2] cycloaddition)
  C=N[C@H](CO)[C@](C)(CF)SN   activation energy 32.3 ± 0.8 kcal/mol; ΔE -26.4 ± 0.8 kcal/mol  (addition)

From CC1=C[SiH2]OC1CC=S
  C=CSC1[SiH2]OC=C1C   activation energy 30.9 ± 0.6 kcal/mol; ΔE 5.5 ± 0.6 kcal/mol  ([3,3] sigmatropic shift)
  C=C1[C@H]2C[C@@H](S)[C@@H]1[SiH2]O2   activation energy 37.8 ± 0.7 kcal/mol; ΔE -1.6 ± 0.7 kcal/mol
  C=C1[C@H]2CCS[C@@H]1[SiH2]O2   activation energy 39.0 ± 0.7 kcal/mol; ΔE -10.1 ± 0.6 kcal/mol
  C[C@]12C[SiH2]O[C@H]1C=CS2   activation energy 46.0 ± 0.6 kcal/mol; ΔE -16.0 ± 0.7 kcal/mol
  CC(=C/[SiH2]O)/C=C/C=S   activation energy 54.0 ± 0.7 kcal/mol; ΔE 0.4 ± 0.6 kcal/mol
  CC1=C[SiH2]OC1/C=C/S   activation energy 60.1 ± 0.6 kcal/mol; ΔE 1.3 ± 0.6 kcal/mol  ([1,3] hydrogen shift)

From C[C@H]1OC2=CCC[C@H]1[C@@H](O)C2
  C[C@@H]1[C@H]2CC[C@@H]1C(=O)C[C@@H]2O   activation energy 42.8 ± 2.1 kcal/mol; ΔE -50.3 ± 0.5 kcal/mol  ([1,3] shift of a group)
  CCOC1=CCC=CC(O)C1   activation energy 102.7 ± 0.5 kcal/mol; ΔE -13.3 ± 0.5 kcal/mol

From NC1=CNN1.NOC1=CCP1
  NOC1=PC[C@H]1[C@@]1(N)CNN1   activation energy 19.9 ± 0.8 kcal/mol; ΔE -33.6 ± 0.8 kcal/mol  (addition)
  N=C1NN[C@H]1[C@H]1CP[C@@H]1ON   activation energy 28.5 ± 0.8 kcal/mol; ΔE -38.0 ± 0.8 kcal/mol  (addition)

From CC#C[C@H](N)O[C@H]1NS1
  CC#CC(N)O/C=[NH+]/[S-]   activation energy 16.1 ± 0.6 kcal/mol; ΔE -1.3 ± 0.6 kcal/mol  (ring opening)
  CC#CC=N.O=CNS   activation energy 24.9 ± 0.6 kcal/mol; ΔE -6.1 ± 0.6 kcal/mol
  CC(=C=CN)SNC=O   activation energy 30.1 ± 0.7 kcal/mol; ΔE -34.4 ± 0.6 kcal/mol
  CC(=C=CN)NSC=O   activation energy 48.7 ± 0.7 kcal/mol; ΔE -23.6 ± 0.6 kcal/mol

From CN1N=C/C1=C\O
  C/N=N/C=C=CO   activation energy 36.5 ± 0.5 kcal/mol; ΔE 3.8 ± 0.5 kcal/mol  (ring opening)
  C[N+]1=NC/C1=C\[O-]   activation energy 50.6 ± 0.5 kcal/mol; ΔE 0.9 ± 0.5 kcal/mol  ([1,4] hydrogen shift)
  CN1NC=C1C=O   activation energy 79.3 ± 0.5 kcal/mol; ΔE -5.4 ± 0.5 kcal/mol  ([1,5] hydrogen shift)

From C[C@]1(Cl)[C@H](SN)N1S
  C/C(=C\SN)N=S.Cl   activation energy 25.3 ± 2.1 kcal/mol; ΔE 9.6 ± 2.1 kcal/mol  (loss of hydrogen chloride)

From C=C[C@]1(O)CC[C@H]1CO
  C[C@@H]1OC[C@@H]2CC[C@]21O   activation energy 72.4 ± 0.4 kcal/mol; ΔE 13.6 ± 0.4 kcal/mol
  C=CC(=O)CCCCO   activation energy 75.2 ± 0.4 kcal/mol; ΔE -14.6 ± 0.4 kcal/mol
  C=CC1(O)CCC1=C.O   activation energy 75.6 ± 0.4 kcal/mol; ΔE 14.2 ± 0.4 kcal/mol  (loss of water)
  C=CC(=O)C(CC)CO   activation energy 77.8 ± 0.4 kcal/mol; ΔE -17.1 ± 0.4 kcal/mol
  O[C@]12CCOC[C@@H]1CC2   activation energy 81.8 ± 0.4 kcal/mol; ΔE -0.5 ± 0.4 kcal/mol

From CCN1C=C1C.S=C=NCS
  CC/N=C(\C)C1S/C1=N/CS   activation energy 16.2 ± 0.8 kcal/mol; ΔE -55.2 ± 0.8 kcal/mol